Computed reactions, easiest found (gas phase, electronic energies; products apart)

reactant: C=C(C)CC(=N)OCCC(C)=O
product: C=C(C)CC(N)=O.C=CC(C)=O
reaction energy: 0.13 ± 0.04 eV
barrier: 1.52 ± 0.04 eV

reactant: C=C(C)CC(=N)OCCC(C)=O
product: C=C(C)C.CC(=O)CCOC#N
reaction energy: 1.19 ± 0.04 eV
barrier: 2.47 ± 0.04 eV

reactant: C=C(C)CC(=N)OCCC(C)=O
product: CC(=O)CCOC1=NC(C)(C)C1
reaction energy: 0.29 ± 0.04 eV
barrier: 3.69 ± 0.04 eV

reactant: C=C(C)CC(=N)OCCC(C)=O
product: C=C1CNC(OCCC(C)=O)C1
reaction energy: 0.40 ± 0.04 eV
barrier: 3.74 ± 0.09 eV